Computed reactant, transition state and product (electronic energies, gas phase; ±0.014 eV)

C#COC/C(C)=C(/C)C=C → C=CC(C)(C=C=O)C(=C)C ([3,3] sigmatropic shift)

Reactant (Å):
C -2.286 -2.412 0.855
C -1.209 -2.141 1.318
O -0.038 -1.869 1.817
C 0.407 -0.506 1.544
C 0.624 -0.315 0.075
C 1.425 -1.417 -0.566
C 0.099 0.723 -0.604
C 0.205 0.870 -2.098
C -0.648 1.823 0.032
C -0.234 2.549 1.074
H -3.241 -2.664 0.472
H 1.337 -0.436 2.106
H -0.327 0.180 1.954
H 2.202 -1.759 0.117
H 1.903 -1.095 -1.486
H 0.794 -2.281 -0.787
H -0.774 1.129 -2.506
H 0.543 -0.034 -2.594
H 0.880 1.687 -2.357
H -1.585 2.089 -0.446
H -0.835 3.357 1.465
H 0.720 2.361 1.548

Transition state (Å), 0.76 eV above it:
C -1.848 -1.411 0.044
C -1.240 -1.727 1.075
O -0.389 -1.796 1.968
C 0.851 -0.351 1.673
C 0.876 -0.255 0.276
C 1.784 -1.185 -0.482
C -0.165 0.386 -0.378
C -0.294 0.299 -1.874
C -0.969 1.462 0.234
C -0.465 2.475 0.943
H -2.646 -1.410 -0.658
H 1.666 -0.839 2.184
H 0.268 0.344 2.253
H 2.596 -1.528 0.155
H 2.218 -0.704 -1.357
H 1.232 -2.064 -0.823
H -1.301 0.571 -2.187
H -0.068 -0.695 -2.246
H 0.396 1.009 -2.336
H -2.026 1.454 -0.002
H -1.105 3.263 1.312
H 0.592 2.539 1.162

Product (Å), at -1.51 eV:
C -1.475 -1.073 0.109
C -1.316 -1.881 1.136
O -1.189 -2.614 2.028
C 1.123 -0.024 1.666
C 0.849 -0.296 0.388
C 1.818 -1.084 -0.447
C -0.502 0.051 -0.235
C -0.424 0.127 -1.771
C -1.089 1.372 0.223
C -0.425 2.455 0.621
H -2.374 -1.216 -0.474
H 2.051 -0.354 2.111
H 0.437 0.526 2.294
H 2.691 -1.352 0.143
H 2.152 -0.516 -1.316
H 1.360 -2.002 -0.817
H -1.404 0.385 -2.170
H -0.121 -0.825 -2.201
H 0.277 0.903 -2.075
H -2.170 1.428 0.135
H -0.956 3.365 0.861
H 0.651 2.461 0.726

Changing bonds at start, saddle and product (Å; atoms numbered as listed): O3–C4 1.46, 1.93, 3.49; C1–C7 4.20, 2.50, 1.53


C=COC#CO → OC1=[C-][O+]=CC1 (ring closure (ring of 5))

Reactant (Å):
C -1.223 0.010 1.284
C -0.877 1.162 0.729
O -0.002 1.323 -0.332
C 0.537 0.228 -0.823
C 1.081 -0.730 -1.289
O 1.588 -1.793 -1.886
H -0.834 -0.932 0.930
H -1.916 0.023 2.109
H -1.236 2.129 1.040
H 2.456 -1.975 -1.515

Transition state (Å), 1.57 eV above it:
C -0.681 -0.086 0.720
C -0.822 1.211 0.286
O -0.236 1.555 -0.850
C 0.521 0.551 -1.419
C 0.753 -0.448 -0.592
O 1.124 -1.714 -0.706
H -1.025 -0.881 0.060
H -0.859 -0.286 1.770
H -1.245 2.045 0.826
H 1.798 -1.903 -0.048

Product (Å), at 0.37 eV:
C -0.650 -0.216 0.518
C -0.860 1.207 0.228
O -0.005 1.661 -0.564
C 1.035 0.589 -1.019
C 0.555 -0.470 -0.319
O 1.076 -1.725 -0.323
H -1.531 -0.800 0.234
H -0.497 -0.368 1.591
H -1.633 1.868 0.606
H 1.840 -1.702 -0.908

Changing bonds at start, saddle and product (Å; atoms numbered as listed): C1–C5 3.53, 1.98, 1.49